Computed barriers and reaction energies (gas phase, no zero-point energy; products apart; machine-learned potential)

CC[C@H](OCCl)[C@@H:3]1C(=[CH2:1])[O:2]1>>CC[C@H](OCCl)[C@H:3]1C(=[O:2])[CH2:1]1
broken O2-C3; formed C1-C3
barrier 33.1 ± 2.1 kcal/mol, ΔE = -6.6 ± 0.7 kcal/mol

C=C1O[C@@H:1]1[C@H:2](CC)[O:3]CCl>>C=C1O/[C:1]1=[CH:2]/CC.ClC[OH:3]
broken C1-H4, C2-O3; formed O3-H4
barrier 81.2 ± 0.7 kcal/mol, ΔE = +26.2 ± 0.7 kcal/mol

CC[C@H](O[CH2:3]Cl)[C@H]1O[C:2]1=[CH2:1]>>CC[C@@H]1O[C@H:3](Cl)[C@:2]2([CH3:1])O[C@H]12
broken C3-H4; formed C1-H4, C2-C3
barrier 91.5 ± 0.7 kcal/mol, ΔE = -27.8 ± 0.7 kcal/mol